Calculated reactions (electronic energies, gas phase; relative to the pair in contact; products in contact)

reactant: O=[N+:1](/C=C/Br)[O-:2].[O-][N+]([O-])=[CH2:3]
product: O=[N+]([O-])[CH2:3][O-:2].O=[N:1]/C=C/Br
bonds: broken N1–O2; formed O2–C3
barrier: 0.72 ± 0.09 eV
reaction energy: -0.89 ± 0.03 eV